Easiest reactions found, calculated (gas phase, electronic energies; reactants and products apart)

Start: C#CN(CN)CC(F)=S

| product | barrier (kcal/mol) | reaction energy (kcal/mol) |
|---|---|---|
| C=C=NCC(F)=S.C=N | 36.9 ± 0.6 | 6.6 ± 0.6 |
| C#C/N=C/N.C=C(F)S | 47.6 ± 0.6 | 9.4 ± 0.6 |
| C#CN(/C=C(\F)S)CN | 60.5 ± 0.6 | 5.1 ± 0.6 |

Start: C[C@]12O[C@H]1[C@@H]2O

| product | barrier (kcal/mol) | reaction energy (kcal/mol) |
|---|---|---|
| CC(=O)/C=C\O | 24.0 ± 0.2 | -72.2 ± 0.2 |
| C/C(C=O)=C/O | 25.4 ± 0.2 | -65.8 ± 0.2 |

Start: C=COCCC(C)C

| product | barrier (kcal/mol) | reaction energy (kcal/mol) |
|---|---|---|
| C=CC(C)C.CC=O | 49.1 ± 0.3 | 6.2 ± 0.3 |
| CC(C)CCCC=O | 74.6 ± 2.0 | -16.3 ± 0.3 |
| CC(C)[C@H]1CO[C@@H]1C | 95.9 ± 0.3 | -0.5 ± 0.3 |
| C.C=COC/C=C/C | 96.3 ± 2.0 | 20.0 ± 0.3 |
| CC1(C)CCOCC1 | 107.6 ± 0.5 | -18.8 ± 0.3 |

Start: [BH3-]O/C(CSC)=[S+]\C

| product | barrier (kcal/mol) | reaction energy (kcal/mol) |
|---|---|---|
| BOC(CSC)SC | 15.6 ± 0.6 | -27.6 ± 0.6 |
| BO/C(=C/SC)SC.[H][H] | 29.9 ± 0.6 | 7.3 ± 0.6 |
| BOC(=S)CSC.C | 56.0 ± 0.6 | -18.9 ± 0.6 |
| C=S.[BH3-][OH+]C(=C)SC | 60.9 ± 0.6 | 48.4 ± 0.6 |

Start: OCC1=CNC1O

| product | barrier (kcal/mol) | reaction energy (kcal/mol) |
|---|---|---|
| N=C/C(=C\O)CO | 32.0 ± 0.5 | -28.1 ± 0.5 |
| N=CC(C=O)CO | 54.1 ± 0.5 | -24.0 ± 0.5 |
| C=C1C=NC1O.O | 73.0 ± 0.5 | 5.4 ± 0.5 |

Start: C=C(O)O.CON1C=CC1

| product | barrier (kcal/mol) | reaction energy (kcal/mol) |
|---|---|---|
| CON1CCC1CC(=O)O | 15.7 ± 0.8 | -58.5 ± 0.7 |
| CON1CC(CC(=O)O)C1 | 17.2 ± 0.7 | -56.5 ± 0.7 |